Isomers, calculated energies in kcal/mol (electronic energies, gas phase; best shapes found; ±0.6 kcal/mol)

| isomer | energy |
|---|---|
| O=C1S[SiH2][C@@H]2ONC[C@H]1O2 | 0.0 |
| O=C1S[C@]2([SiH3])ONC[C@H]1O2 | 12.2 |
| C=NOC1([SiH3])OCC(=O)S1 | 19.5 |
| O=C1C=CNOC(O)([SiH3])S1 | 21.7 |
| O[C@@]12S[C@@]3([SiH3])O[C@@H]1CN2O3 | 40.7 |

| isomer | energy |
|---|---|
| C=C1C[C@H](N)[C@H](O)C1 | 0.0 |
| C=C(CC=O)CCN | 11.2 |
| NCCC1=CCOC1 | 12.8 |
| NC/C=C1\CCOC1 | 14.7 |
| C=C(/C=C/O)CCN | 15.8 |
| NCC=C1CC(O)C1 | 26.4 |

| isomer | energy |
|---|---|
| N#CC1C=CN=N1 | 0.0 |
| N#C/C=C/C=[N+]=[N-] | 2.0 |
| N#CC=C=CN=N | 29.1 |

| isomer | energy |
|---|---|
| C=C1N=C(COC)C=C1O | 0.0 |
| C=C=N/C(=C\C=O)COC | 26.0 |
| C#C/N=C(\C=C/O)COC | 36.5 |
| C=C=NC(=C=CO)COC | 52.6 |

| isomer | energy |
|---|---|
| NSC1(O)CNOC1=O | 0.0 |
| NSC1(O)ONCC1=O | 12.2 |
| O=C1NSC1(O)CNO | 15.9 |
| NS[C@]1(O)CN2O[C@]21O | 35.6 |

| isomer | energy |
|---|---|
| F[C@@]1(Cl)S[C@H]2C=C[C@@H]1C2 | 0.0 |
| FC1(Cl)CC=CC=CS1 | 7.7 |
| FC1(Cl)C=CC=CCS1 | 11.3 |
| F[C@]1(Cl)C=C[C@H]2C[C@H]2S1 | 17.6 |
| F/C(Cl)=C\C=C\CC=S | 25.4 |
| F/C(Cl)=C/C=C\CC=S | 26.2 |
| FC1=CC=CC[CH-][S+]1Cl | 43.0 |